Calculated reactions (gas phase, electronic energies; closed-shell steps only; ±0.7 kcal/mol)

Reactions of CP(C)C(CC=O)CCO
- C=C(CCO)P(C)C.C=O: barrier 69 kcal/mol  (loss of formaldehyde)
- CP(C)C(/C=C/O)CCO: barrier 69 kcal/mol  ([1,3] hydrogen shift)
- C=CC(CC=O)P(C)C.O: barrier 72 kcal/mol  (loss of water)
- C.CP1OCCC1CC=O: barrier 82 kcal/mol  (loss of methane)
- CP(C)OCCCCC=O: barrier 82 kcal/mol
- C=O.CC(CC=O)P(C)C: barrier 94 kcal/mol  (loss of formaldehyde)